Isomers by computed energy, kcal/mol (gas phase, no zero-point energy; best shapes found; ±0.5 kcal/mol)

| isomer | energy |
|---|---|
| C[C@H](C#N)[Si@H](O)Br | 0 |
| N#CC(CBr)[SiH2]O | 40 |
| CC(Br)(C#N)[SiH2]O | 41 |
| CC(O)(C#N)[SiH2]Br | 50 |
| CC(Br)=C=N[SiH2]O | 51 |

---

| isomer | energy |
|---|---|
| SCC1CCPCC1 | 0 |
| C[C@H]1PCC[C@@H]1CS | 1 |
| PCCC1CCSC1 | 4 |
| C[C@H]1SC[C@@H]1CCP | 18 |
| C=CC(CS)CCP | 24 |

---

| isomer | energy |
|---|---|
| C/C=N/C(=N)C=O | 0 |
| CC1N=C(C=O)N1 | 12 |
| C/C=N/C1=NC1O | 30 |
| CC#[N+]/C(N)=C\[O-] | 31 |

---

| isomer | energy |
|---|---|
| CC1(C)S[SiH]1O | 0 |
| CC(=S)[SiH](C)O | 7 |
| C[C@]1(S)C[Si@@H]1O | 33 |
| CC(C)(S)[SiH]=O | 36 |

---

| isomer | energy |
|---|---|
| C=C1CC=N[Si]1(S)OC | 0 |
| CO[SiH](S)C/C=C\C#N | 10 |
| C=C(CC#N)[SiH](S)OC | 14 |
| C=C([C@H]1C=N1)[Si@H](S)OC | 56 |
| C=C([C@H]1C=N1)[Si@@H](S)OC | 57 |
| C=C1C[C]NS[SiH]1OC | 64 |

---

| isomer | energy |
|---|---|
| OCC1(O)OCC=C1O | 0 |
| O[C@]12CCO[C@@]1(O)CO2 | 4 |
| O=C(CO)/C(O)=C\CO | 7 |
| O/C=C(O)/C(O)=C\CO | 11 |
| OC[C@]12OCC[C@@]1(O)O2 | 14 |

---

| isomer | energy |
|---|---|
| C=C1CC2[BH2-][NH+]12 | 0 |
| BC1CNC1=C | 6 |
| BC1CC(=C)N1 | 10 |
| B[C@H]1C[C@@H]2CN21 | 25 |
| [BH3-]C1C=[NH+]C1=C | 35 |

---

| isomer | energy |
|---|---|
| C=N[C@@H]1CN1[C@H](O)OC | 0 |
| CO/C=N/C/C=[N+](/C)[O-] | 13 |
| CO[C@H]1ON(C)[C@@H]2CN12 | 25 |

---

| isomer | energy |
|---|---|
| C=C1CC(C)C(=C)C(=C)C1=C | 0 |
| C=C1C(=C)C(C)CC2=C1CC2 | 6 |
| C=C1C2=C(CC2)C[C@H]2C[C@@]12C | 11 |

---

| isomer | energy |
|---|---|
| CC[C@@]1(F)[C@@H](C)CP[C@]1(C)F | 0 |
| CC[C@@]1(F)[C@@H](C)CC[C@]1(F)P | 4 |
| C[C@@H]1CCC[C@]1(F)[C@@](C)(F)P | 5 |
| C=C(C)[C@](F)(CC)[C@@](C)(F)P | 22 |